Calculated barriers (gas phase, no zero-point energy; ±0.6 kcal/mol)

**CC(=O)NC1CCO1**
→ C=CNC(C)=O.C=O: activation energy 49.7 kcal/mol  (retro-[2+2] cycloaddition)
→ CC(=O)/N=C/CCO: activation energy 50.1 kcal/mol
→ C=C.CC(=O)NC=O: activation energy 55.7 kcal/mol  (retro-[2+2] cycloaddition)
→ C=C(O)NC1CCO1: activation energy 67.2 kcal/mol  ([1,3] hydrogen shift)